Ring closure (ring of 4), calculated (gas phase, electronic energies; ±0.6 kcal/mol)

reaction energy in kcal/mol
N/C=C/C(O)=C=O>>NC1C=C(O)C1=O  -10.6
C=C=C(/N=C/C)SF>>C=C1C(SF)=NC1C  -7.0
SC1=C=CSCN=N1>>SC1=NN2CSC=C12  -15.4
C=C=C(C=C)C(=C)COC>>C=CC1=C(COC)CC1=C  -8.8
C=N/C=N/C(=O)OC(=O)O>>O=C(O)OC(=O)N1C=NC1  5.2
C=CC(C)=C=C=NC>>CN=C=C1CC=C1C  -1.1